Lowest calculated barriers found (gas phase, electronic energies; reactants and products apart; closed-shell steps only)

**CC#CCC(=O)O[O-]**

| product | reaction energy (kcal/mol) | barrier (kcal/mol) | kind |
|---|---|---|---|
| CC#CCC1([O-])OO1 | 8.5 ± 0.3 | 11.8 ± 0.3 | ring closure (ring of 3) |
| CC1=C([O-])CC(=O)O1 | -89.9 ± 0.3 | 13.7 ± 0.4 |  |
| CC1=[C-]CC(=O)OO1 | 7.0 ± 0.4 | 18.4 ± 0.3 | ring closure (ring of 6) |

**C/C=C(\S)C1(Cl)CC1**

| product | reaction energy (kcal/mol) | barrier (kcal/mol) | kind |
|---|---|---|---|
| CC1CCC(Cl)=C1S | -26.8 ± 0.6 | 51.9 ± 2.1 | [1,3] shift of a group |
| CCC(=S)C1(Cl)CC1 | -3.2 ± 0.6 | 54.5 ± 0.6 |  |
| C/C=C(\S)C1=CC1.Cl | 38.0 ± 0.6 | 65.1 ± 0.6 | loss of hydrogen chloride |
| C/C(S)=C/C1(Cl)CC1 | -0.5 ± 0.6 | 108.4 ± 0.6 |  |

**C=P.C[Si](C)(C)CC#N**

| product | reaction energy (kcal/mol) | barrier (kcal/mol) | kind |
|---|---|---|---|
| CPN=C=C[Si](C)(C)C | -12.5 ± 0.6 | 24.9 ± 0.6 | addition |
| C[Si](C)(C)C=C=NCP | 3.6 ± 0.6 | 33.7 ± 0.6 | addition |
| C=PC(=N)C[Si](C)(C)C | -6.4 ± 0.6 | 41.2 ± 0.7 | addition |
| C=P/N=C/C[Si](C)(C)C | -11.8 ± 0.6 | 52.7 ± 0.7 | addition |
| C[Si](C)(C)CPCC#N | -27.9 ± 0.6 | 67.5 ± 0.6 |  |

**C=CN(C)OC(C)(F)Cl**

| product | reaction energy (kcal/mol) | barrier (kcal/mol) | kind |
|---|---|---|---|
| C/N=C/CCl.CC(=O)F | -38.0 ± 0.6 | 30.2 ± 0.6 |  |
| C/N=C\CCl.CC(=O)F | -33.4 ± 0.6 | 36.4 ± 0.6 |  |
| C/N=C\COC(C)(F)Cl | -30.8 ± 0.6 | 44.6 ± 0.7 | [1,3] shift of a group |
| C=CN=C.CC(O)(F)Cl | -20.1 ± 0.6 | 51.7 ± 0.8 |  |
| CN1C[C@@H]1O[C@](C)(F)Cl | -18.6 ± 0.6 | 54.0 ± 2.1 |  |
| C=CN(C)OC(=C)Cl.F | 23.3 ± 0.6 | 59.5 ± 0.6 | loss of hydrogen fluoride |
| C=C=NC.CC(O)(F)Cl | -15.2 ± 0.6 | 66.5 ± 0.6 |  |

**CS.N#CCC(N)=O**

| product | reaction energy (kcal/mol) | barrier (kcal/mol) | kind |
|---|---|---|---|
| CSC(N)(O)CC#N | 2.6 ± 0.6 | 35.1 ± 0.6 | addition |
| CSC(=O)CC#N.N | 4.6 ± 0.6 | 42.1 ± 0.6 |  |
| CSC(=N)CC(N)=O | -10.7 ± 0.6 | 49.9 ± 0.6 | addition |
| CSN[C]CC(N)=O | 39.4 ± 0.6 | 64.3 ± 0.6 | addition |

**Br.C=CCCC#N**

| product | reaction energy (kcal/mol) | barrier (kcal/mol) | kind |
|---|---|---|---|
| C=CCCC(=N)Br | -5.0 ± 0.5 | 28.6 ± 0.5 | addition |
| CC(Br)CCC#N | -24.3 ± 0.5 | 32.3 ± 0.5 | addition |
| N#CCCCCBr | -21.8 ± 0.5 | 37.5 ± 0.5 | addition |
| C=C1CCC(Br)N1 | -18.4 ± 0.5 | 94.6 ± 0.6 |  |

**N[C@@H]1C(=O)OCO[C@@H]1O**

| product | reaction energy (kcal/mol) | barrier (kcal/mol) | kind |
|---|---|---|---|
| NC(C=O)C(=O)OCO | 4.9 ± 0.6 | 48.1 ± 0.6 |  |

**CCCC#N.CNC**

| product | reaction energy (kcal/mol) | barrier (kcal/mol) | kind |
|---|---|---|---|
| CCCC(=N)N(C)C | -11.8 ± 0.6 | 48.1 ± 0.6 | addition |
| CCC/C=N/N(C)C | 16.6 ± 0.6 | 68.5 ± 0.6 | addition |
| CCC/C(=N/C)NC | -9.7 ± 0.6 | 81.2 ± 0.6 |  |
| CCC[C]NN(C)C | 54.5 ± 0.6 | 88.8 ± 0.6 | addition |
| CCCC(=N)CNC | -6.9 ± 0.6 | 89.2 ± 2.1 | addition |

**CCC1=C(F)CNC1=O**

| product | reaction energy (kcal/mol) | barrier (kcal/mol) | kind |
|---|---|---|---|
| CCC1=C(F)CN=C1O | 11.6 ± 0.6 | 52.3 ± 0.6 | [1,3] hydrogen shift |
| CCC(=C=O)C(F)C=N | 36.4 ± 0.6 | 58.8 ± 0.6 |  |
| CCC1=C([O-])[NH2+]C=C1F | 39.3 ± 0.6 | 73.1 ± 0.7 | [1,2] hydrogen shift |
| CC/C=C(\F)CN=C=O | 15.9 ± 0.6 | 90.6 ± 0.6 |  |
| CCc1c(F)c[nH]c1O | 15.4 ± 0.7 | 106.8 ± 0.6 | [1,5] hydrogen shift |
| CCC1=C=CNC1=O.F | 71.8 ± 0.6 | 112.8 ± 0.7 | loss of hydrogen fluoride |

**C=CO.CS(=O)CC#N**

| product | reaction energy (kcal/mol) | barrier (kcal/mol) | kind |
|---|---|---|---|
| CC(O)N=C=CS(C)=O | -2.1 ± 0.6 | 36.5 ± 0.6 | addition |
| CC(O)O[S+](C)[CH-]C#N | -4.0 ± 0.7 | 39.8 ± 0.7 | addition |
| [CH2-][S+](CC#N)OC(C)O | 6.4 ± 0.6 | 54.0 ± 0.6 | addition |
| [CH2-][S+](CC#N)OCCO | 16.6 ± 0.6 | 70.1 ± 0.6 | addition |

**CC(C)(C)CC#N.NO**

| product | reaction energy (kcal/mol) | barrier (kcal/mol) | kind |
|---|---|---|---|
| CC(C)(C)CC(=N)ON | -9.0 ± 0.6 | 51.9 ± 0.6 | addition |
| CC(C)(C)CC(=N)NO | -10.4 ± 0.6 | 54.3 ± 0.6 | addition |

**F.N#CCCCl**

| product | reaction energy (kcal/mol) | barrier (kcal/mol) | kind |
|---|---|---|---|
| N=C(F)CCCl | -4.3 ± 0.4 | 45.9 ± 0.4 | addition |
| Cl.N#CCCF | 5.7 ± 0.4 | 62.3 ± 0.5 |  |